Addition: 6 computed examples (electronic energies, gas phase; relative to separate molecules; machine-learned potential, ±4 kJ/mol)

reaction energy, barrier in kJ/mol
C1=CC2=C(CS2)O1.C=COC#CO>>C=COC(=C=O)C1COC2=C1SC2  -184  79
C=C(C)C(S)S.CC1=NC1(N)O>>CC1=NC1(N)OC(C)(C)C(S)S  -65  197
C/C(O)=C(/N)Br.OC1C=CC1>>CC(=O)[C@@](N)(Br)[C@H]1C[C@H](O)C1  -179  115
C/C(C=O)=C/O.N=C1S[C@@H]2S[C@H]12>>C[C@H](C=O)[C@@H](O)/N=C1\S[C@@H]2S[C@H]12  -48  168
C/C=N\NCF.O=NC1OCS1>>CC(NNCF)O/N=C1/OCS1  -158  82
NCC(=S)OCl.ONC1C=C1Br>>NC[C@@H](OCl)S[C@@H]1C(Br)=C1NO  -62  146